Loss of formic acid: 4 computed examples (electronic energies, gas phase; closed-shell steps only)

(barrier; kJ/mol)
- C[SiH2]/C(C)=C(/C)C(O)OCl → C[SiH2]/C(C)=C(/C)Cl.O=CO: 164 ± 9
- COC1(OCO)C=COCC1 → COC1=CCOCC1.O=CO: 200 ± 2
- C=CC/C(O)=C/C(O)O → C=CCC(=C)O.O=CO: 319 ± 2
- C=C=C(C=C)OCO → C=CC#CC.O=CO: 199 ± 1